Calculated relative energies of isomers, kJ/mol (electronic energies, gas phase; best shapes found; from a machine-learned potential, ±3 kJ/mol)

CC(S)/C=C\BN1COC1(C)C  0
CC(C)=[N+]([BH2-]/C=C\C(C)S)C=O  51
CC(S)/C=C\[BH2-][N+]1=COC1(C)C  92
CC(S)/C=C\[BH-]1C2OC(C)(C)[NH+]12  121

CN1CC=NC(C=N)=C1N  0
CN1C=CN=C2CNC21N  113
CN1CC=NC2=CNC21N  156
CN1C/C=N\C=C\NC1=N  175